Calculated reaction path (gas phase, electronic energies; ±1.2 kcal/mol)

CC(=C=C=O)C1(C)CC1 → CC1=C(C)C(=C=O)CC1 ([1,3] shift of a group)

19
reactant, positions in Å
C -0.07 -1.60 1.35
C 0.50 -0.51 0.49
C 1.82 -0.25 0.45
C 2.95 -0.65 0.94
O 4.05 -0.88 1.26
C -0.45 0.28 -0.33
C -1.91 -0.10 -0.31
C -0.13 1.76 -0.46
C 0.09 0.86 -1.62
H -0.81 -1.19 2.03
H 0.71 -2.09 1.92
H -0.58 -2.34 0.73
H -2.07 -1.11 -0.69
H -2.47 0.58 -0.94
H -2.33 -0.04 0.69
H 0.74 2.11 0.07
H -0.97 2.43 -0.48
H -0.60 0.90 -2.45
H 1.11 0.61 -1.86

19
transition state, 45.3 kcal/mol above the reactant
C -0.14 -1.79 1.27
C 0.32 -0.63 0.41
C 1.64 -0.53 0.05
C 2.80 -1.09 0.17
O 3.90 -1.50 0.12
C -0.61 0.34 0.04
C -2.09 0.12 0.06
C -0.12 1.71 -0.35
C 0.68 1.35 -1.51
H -0.92 -1.51 1.97
H 0.71 -2.20 1.82
H -0.53 -2.59 0.63
H -2.36 -0.92 0.23
H -2.52 0.42 -0.90
H -2.57 0.74 0.83
H 0.46 2.19 0.44
H -0.98 2.34 -0.60
H 0.18 0.90 -2.36
H 1.75 1.43 -1.54

19
product, -35.9 kcal/mol relative to the reactant
C -0.11 -2.03 0.87
C 0.08 -0.69 0.24
C 1.33 -0.34 -0.45
C 2.39 -1.11 -0.52
O 3.34 -1.79 -0.59
C -0.76 0.36 0.20
C -2.13 0.45 0.78
C -0.15 1.55 -0.49
C 1.19 1.04 -1.08
H -1.06 -2.09 1.38
H 0.68 -2.23 1.59
H -0.07 -2.81 0.11
H -2.44 -0.46 1.28
H -2.87 0.68 0.00
H -2.18 1.27 1.51
H 0.01 2.36 0.23
H -0.80 1.95 -1.27
H 1.13 0.97 -2.16
H 2.02 1.70 -0.83

Bond lengths, start to saddle to product (Å; atoms in order): C6–C9 1.52, 2.26, 2.43; C3–C9 2.91, 2.63, 1.52